Computed reactions, easiest found (electronic energies, gas phase; relative to the pair in contact; products in contact)

**COCC1CCC1.[Br-]**
1. CBr.[O-]CC1CCC1; Ea = 49.0 ± 0.6 kcal/mol   ΔE 46.9 ± 0.6 kcal/mol
2. CCC/C=C/OC.[Br-]; Ea = 92.2 ± 0.7 kcal/mol   ΔE -9.6 ± 0.6 kcal/mol

---

**COCc1ccc([N+](=O)[O-])cc1.[Br-]**
1. COCc1ccc(Br)cc1.O=N[O-]; Ea = 49.5 ± 1.0 kcal/mol   ΔE 20.0 ± 1.0 kcal/mol
2. Br.O=Cc1ccc([N+](=O)[O-])cc1.[CH3-]; Ea = 80.8 ± 2.2 kcal/mol   ΔE 66.6 ± 2.2 kcal/mol

---

**COCOC(F)(F)F.[Cl-]**
1. COCCl.[O-]C(F)(F)F; Ea = 14.2 ± 0.6 kcal/mol   ΔE -0.9 ± 0.6 kcal/mol
2. C=O.CCl.[O-]C(F)(F)F; Ea = 30.3 ± 0.6 kcal/mol   ΔE 3.0 ± 0.7 kcal/mol
3. COCOC(F)(F)Cl.[F-]; Ea = 79.3 ± 0.7 kcal/mol   ΔE 37.3 ± 0.6 kcal/mol

---

**COCB(O)O.[Cl-]**
1. CO.[O-]B(O)CCl; Ea = 40.9 ± 0.5 kcal/mol   ΔE 22.7 ± 0.5 kcal/mol
2. CCl.[O-]B(O)CO; Ea = 50.1 ± 0.5 kcal/mol   ΔE 31.3 ± 0.5 kcal/mol
3. CCl.[O-]CB(O)O; Ea = 50.7 ± 0.5 kcal/mol   ΔE 45.7 ± 0.5 kcal/mol
4. CO[B-](O)(O)CCl; Ea = 60.0 ± 0.5 kcal/mol   ΔE 14.0 ± 0.5 kcal/mol
5. COC.[O-]B(O)Cl; Ea = 67.8 ± 0.5 kcal/mol   ΔE 12.1 ± 0.5 kcal/mol
6. C=O.CB(O)O.[Cl-]; Ea = 90.4 ± 2.1 kcal/mol   ΔE 4.8 ± 0.5 kcal/mol